Calculated reactions, lowest barriers found (electronic energies, gas phase; reactants and products apart; closed-shell steps only; ±0.7 kcal/mol)

**CO/C=N/CC(=O)[SiH3]**

| product | reaction energy (kcal/mol) | barrier (kcal/mol) | kind |
|---|---|---|---|
| CO/C=[NH+]/CC([O-])=[SiH2] | 47 | 49 | [1,4] hydrogen shift |
| CO[C@H]1N=C[C@@H]([SiH3])O1 | 0 | 50 |  |
| CO/C=N/CC1O[SiH2]1 | -4 | 54 |  |
| COCN1CC(=O)[SiH2]1 | -4 | 56 |  |
| CO/C=N/C=C(/O)[SiH3] | 1 | 65 | [1,3] hydrogen shift |
| C=C(O)[SiH3].COC#N | 24 | 67 |  |

---

**CCSC=C(N)N**

| product | reaction energy (kcal/mol) | barrier (kcal/mol) | kind |
|---|---|---|---|
| CCS/C=C(/[NH-])[NH3+] | 37 | 53 | [1,3] hydrogen shift |
| C=C.NC(N)C=S | 38 | 57 | loss of ethylene |
| CC.N=C(N)C=S | 16 | 63 | loss of ethane |

---

**CC1=C2CC12N.CC[SiH](C)S**

| product | reaction energy (kcal/mol) | barrier (kcal/mol) | kind |
|---|---|---|---|
| C.CC[Si@H]1S[C@@]12CC(N)=C2C | -38 | 27 |  |
| CC1=C2CC12.CC[Si](C)(N)S | -18 | 37 |  |

---

**C/N=C\CN.C/N=c1/ncos1**

| product | reaction energy (kcal/mol) | barrier (kcal/mol) | kind |
|---|---|---|---|
| C/N=C\CNC1N/C(=N/C)SO1 | -11 | 37 | addition |
| C=N[C@H](CN)[C@@H]1N/C(=N/C)SO1 | -15 | 38 | addition |
| CN1C2=N[C@H](OS2)[C@@H](CN)N1C | 52 | 63 | [4+2] cycloaddition |
| C/N=c1/nc(N(C)CCN)os1 | -33 | 65 | addition |

---

**CCCN(CCl)C(O)C=O**

| product | reaction energy (kcal/mol) | barrier (kcal/mol) | kind |
|---|---|---|---|
| CCCNCCl.O=CC=O | 18 | 50 |  |
| Cl.O=CC(O)N1CCCC1 | 3 | 54 | loss of hydrogen chloride |
| CCCN(C=O)CCl.[C-]#[O+].[H][H] | 11 | 64 |  |
| CCC/N=C\Cl.O/C=C/O | 28 | 68 |  |
| CCCN(CCl)/C(O)=C\O | 9 | 82 | [1,3] hydrogen shift |
| CC(C=O)CN(CO)CCl | 2 | 94 |  |

---

**BC1CC1(O)O.N=C(Br)OCO**

| product | reaction energy (kcal/mol) | barrier (kcal/mol) | kind |
|---|---|---|---|
| B[C@H]1C[C@]1(O)OC(=N)Br.OCO | 2 | 64 |  |